Calculated reaction energies (gas phase, no zero-point energy; reactants and products apart; closed-shell steps only; machine-learned potential, ±0.03 eV)

reactant: C/C(=C/O)N1C=CO1.C/C=C/C(F)Cl
product: CC[C@@H](O/C=C(/C)N1C=CO1)[C@@H](F)Cl
reaction energy: -0.41 eV

reactant: C=C(NO)ON=C=S
product: C/C(=N/O)ON=C=S
reaction energy: -0.69 eV

reactant: C=C(NO)ON=C=S
product: C=C=NO.ON=C=S
reaction energy: +0.90 eV